Addition: 6 computed examples (gas phase, no zero-point energy; relative to separate molecules; closed-shell steps only)

barrier, reaction energy in kJ/mol
CC(=O)OC(=O)CCO.O=CO → C=C(OC(=O)CCO)OC(O)O: 195 ± 2, +88 ± 2
BrC1C=CS1.CCOCBO → CCOCB(O)[C@H]1CS[C@@H]1Br: 80 ± 3, -154 ± 3
CC(=O)OC(=O)CC(F)(F)F.c1c[nH]cn1 → CC(=O)O[C@](O)(CC(F)(F)F)[C@@H]1C=NC=N1: 191 ± 5, +22 ± 5
C=COC.FCC(F)F → COCCC(F)(F)CF: 400 ± 4, -103 ± 3
C#N.C=CCC(=O)OC(C)=O → C=CCC(=O)OC(=C)OC=N: 177 ± 3, +58 ± 3
C1=CCC=C1.CC(=O)OC(=O)CBr → CC(=O)OC(=O)[C@H](Br)[C@H]1C=CCC1: 201 ± 4, -87 ± 4